Easiest reactions found, calculated (gas phase, electronic energies; products apart; closed-shell steps only)

reaction, barrier, reaction energy (kcal/mol)
CC1=C(Cl)C[C@H](Cl)[C@H](N)B1 -> CC1=C(Cl)CC(Cl)(C=[NH2+])[BH2-]1 | 38.6 ± 0.7 | 20.3 ± 0.7
CC1=C(Cl)C[C@H](Cl)[C@H](N)B1 -> CC1=C(Cl)CC(Cl)C=[NH+][BH2-]1 | 44.2 ± 0.7 | 4.4 ± 0.7
CC1=C(Cl)C[C@H](Cl)[C@H](N)B1 -> B/C(C)=C(/Cl)CC(Cl)C=N | 45.0 ± 0.7 | 28.4 ± 0.7
CN=C=C(NC)C(C)F -> C/C=C(/C#[N+]C)[N-]C.F | 45.6 ± 0.7 | 48.0 ± 0.6
CN=C=C(NC)C(C)F -> C=CC(=C=NC)NC.F | 50.9 ± 0.6 | 13.2 ± 0.6
CN=C=C(NC)C(C)F -> C/N=C(/C=N/C)C(C)F | 51.3 ± 0.6 | -14.5 ± 0.6
CN=C=C(NC)C(C)F -> CNC1=[C-][NH+](C)CC1F | 59.4 ± 0.7 | 32.2 ± 0.6
CN=C=C(NC)C(C)F -> C/N=C/C(=N\C)C(C)F | 78.9 ± 0.6 | -11.9 ± 0.6
CN=C=C(NC)C(C)F -> CN[C@](C)(C#N)[C@H](C)F | 79.8 ± 0.6 | -31.6 ± 0.6
C=C(C)C1=C(C)C1OC -> C=C1C(=C(C)C)C1OC | 47.1 ± 0.4 | 4.9 ± 0.4
C=C(C)C1=C(C)C1OC -> C=C(C)C1=CC1C.C=O | 47.8 ± 0.4 | 17.1 ± 0.4
C=C(C)C1=C(C)C1OC -> C=C(C)C1C=C1C.C=O | 50.0 ± 0.4 | 18.8 ± 0.4
C=C(C)C1=C(C)C1OC -> CC1=C2C1OCC2(C)C | 61.9 ± 2.0 | 2.7 ± 0.4
C=C(C)C1=C(C)C1OC -> C=C(C)C1=CC1=C.CO | 64.7 ± 0.4 | 26.0 ± 0.4
C=C(C)C1=C(C)C1OC -> COC/C(C)=C1C=C\1C | 69.2 ± 0.5 | 12.4 ± 0.4
CCC#CC1(Cl)CN1C -> C=NCC(Cl)=C=CCC | 37.3 ± 0.7 | -13.6 ± 0.6
CCC#CC1(Cl)CN1C -> C=[N+](C)[C-](Cl)C#CCC | 37.4 ± 0.7 | 12.6 ± 0.6
CCC#CC1(Cl)CN1C -> CCC#C/C(CCl)=N/C | 53.3 ± 2.1 | -16.3 ± 0.6
CCC#CC1(Cl)CN1C -> CC=C=C=C(Cl)CNC | 58.4 ± 0.6 | -2.7 ± 0.6
BCOC(F)(F)F -> CBOC(F)(F)F | 34.4 ± 0.5 | -53.8 ± 0.5
BCOC(F)(F)F -> F.[BH2-]=C[O+]=C(F)F | 67.2 ± 0.5 | 71.1 ± 0.5
BCc1ccc(N)cc1 -> BCC1=CCC(=N)C=C1 | 80.7 ± 0.6 | 27.1 ± 0.6